Lowest calculated barriers found (gas phase, no zero-point energy; relative to separate molecules; products apart, ions in contact; closed-shell steps only)

# C=CO/N=C(\O)CC(C)C
* CC(C)CC1=NOC(C)O1, barrier 42.3 ± 0.7 kcal/mol   ΔE -13.2 ± 0.7 kcal/mol
* C=CC.C=CONC(=C)O, barrier 68.5 ± 0.7 kcal/mol   ΔE +47.2 ± 0.7 kcal/mol
* C=CON/C(O)=C/C(C)C, barrier 71.7 ± 0.7 kcal/mol   ΔE +21.2 ± 0.7 kcal/mol
* C=C.CC(C)CC(=O)N=O, barrier 85.6 ± 2.1 kcal/mol   ΔE +37.2 ± 2.1 kcal/mol
* C=CON=C=O.CC(C)C, barrier 97.7 ± 0.7 kcal/mol   ΔE +28.2 ± 0.7 kcal/mol
# CC(C)=C(NO)C(C)C
* CC(C)C(=N)C(C)(C)O, barrier 40.8 ± 0.6 kcal/mol   ΔE -43.9 ± 0.6 kcal/mol
* CC(C)C1(C(C)C)NO1, barrier 68.2 ± 0.6 kcal/mol   ΔE +1.1 ± 0.6 kcal/mol
# CCSC(N)=S.CO[Si]1(O)CC1
* CCS[Si](O)(CCC(N)=S)OC, barrier 30.1 ± 0.8 kcal/mol   ΔE -64.8 ± 0.8 kcal/mol
* CC[S+](C(N)=S)[Si]([O-])(CC)OC, barrier 31.9 ± 0.9 kcal/mol   ΔE -34.7 ± 0.8 kcal/mol
* CCS.CO[Si]1(OC(N)=S)CC1, barrier 56.4 ± 0.8 kcal/mol   ΔE +2.5 ± 0.8 kcal/mol
# CC1=N[C@H]2[C@H](Cl)[C@H]2CC1
* C=CC(Cl)/C=N\C(=C)C, barrier 50.9 ± 0.6 kcal/mol   ΔE +16.3 ± 0.6 kcal/mol
* C[C@]12CC[C@H]1[C@@H](Cl)C=N2, barrier 54.1 ± 2.1 kcal/mol   ΔE -3.3 ± 0.6 kcal/mol
* CC1CCC=C(Cl)C=N1, barrier 55.0 ± 0.6 kcal/mol   ΔE -3.3 ± 0.6 kcal/mol
* CC1=CCC(CCl)C=N1, barrier 55.5 ± 0.7 kcal/mol   ΔE -7.9 ± 0.6 kcal/mol
* CC1CC/C(=C\Cl)C=N1, barrier 59.8 ± 2.1 kcal/mol   ΔE -9.3 ± 0.6 kcal/mol
* CC1=NC/C(=C/Cl)CC1, barrier 62.5 ± 2.1 kcal/mol   ΔE -8.3 ± 0.6 kcal/mol
* CC1=CCCC(Cl)C=N1, barrier 69.1 ± 0.7 kcal/mol   ΔE -5.7 ± 0.6 kcal/mol
# C/C(=N/N=C=N)C(C)C
* C/C(=[NH+]/N=C=[N-])C(C)C, barrier 57.1 ± 0.6 kcal/mol   ΔE +4.8 ± 0.6 kcal/mol
* C/C(=N/N1C=N1)C(C)C, barrier 72.9 ± 2.1 kcal/mol   ΔE +48.2 ± 0.6 kcal/mol
# CSN1C2=CC21.NP1=CC=1F
* CSN1C=CC12C(F)=CP2N, barrier 2.6 ± 0.8 kcal/mol   ΔE -97.2 ± 0.8 kcal/mol
* CSN1C=C/C1=C\C(F)=P\N, barrier 7.5 ± 0.8 kcal/mol   ΔE -90.7 ± 0.8 kcal/mol
# C/N=c1\nccno1.C=C=C(N)N=C
* C=[N+]=C(N)C(=C)N(C)C1=NC=C[N-]O1, barrier 16.6 ± 2.2 kcal/mol   ΔE -19.6 ± 2.4 kcal/mol
# COC/[NH+]=C\C(C)(C)C
* C=O.C=[NH+]CC(C)(C)C, barrier 37.0 ± 0.6 kcal/mol   ΔE +3.5 ± 0.6 kcal/mol
* CO/C=[NH+]\CC(C)(C)C, barrier 53.1 ± 0.6 kcal/mol   ΔE -15.8 ± 0.6 kcal/mol
* C=O.CCC(C)(C)C=[NH2+], barrier 97.3 ± 0.7 kcal/mol   ΔE -7.9 ± 0.7 kcal/mol
* C/[NH+]=C\C(C)(C)C.C=O, barrier 105.5 ± 2.1 kcal/mol   ΔE -3.8 ± 0.6 kcal/mol